Calculated reaction path (gas phase, electronic energies; ±0.015 eV)

C=CC(O)F → C=CC=O.F (loss of hydrogen fluoride)

Start (Å)
C -1.30 -0.87 0.58
C -0.04 -0.46 0.63
C 0.61 0.26 -0.49
O 1.19 1.42 -0.02
F 1.62 -0.55 -1.02
H -1.91 -0.70 -0.30
H -1.76 -1.39 1.40
H 0.58 -0.62 1.51
H -0.08 0.44 -1.32
H 1.54 1.91 -0.76

Saddle point (Å), 1.82 eV above the start
C -1.18 -1.11 0.53
C -0.11 -0.32 0.73
C 0.27 0.64 -0.29
O 1.07 1.62 -0.00
F 1.72 -0.00 -1.32
H -1.74 -1.05 -0.40
H -1.51 -1.82 1.27
H 0.48 -0.35 1.63
H -0.34 0.68 -1.18
H 1.77 1.14 -0.76

Product (Å), -0.11 eV from the start
C -1.54 -0.93 0.82
C -0.35 -0.36 1.03
C 0.43 0.14 -0.10
O 1.52 0.67 0.01
F 2.27 1.33 -2.40
H -1.93 -1.02 -0.19
H -2.14 -1.31 1.63
H 0.08 -0.24 2.01
H -0.02 0.02 -1.10
H 2.12 1.14 -1.50

Changing bonds at start, saddle and product (Å; atoms numbered as listed): C3–F5 1.39, 1.89, 3.18; O4–H10 0.96, 1.14, 1.69; F5–H10 2.48, 1.27, 0.94